Isomers by computed energy, kcal/mol (gas phase, electronic energies; best shapes found; ±0.6 kcal/mol)

N=CC1CCNC(=O)S1  0
O=C1N=CC(S)CCN1  6
C=NC1CCNC(=O)S1  7
N=CC1CCN=C(O)S1  12
N=CC(S)CCN=C=O  14
C=NC(=O)SC(C)C=N  24
C=CC(C=N)SC(=N)O  31

---

CC1=C(Cl)OOC[C@@H](O)[C@H]1C  0
C/C=C(\C)C(Cl)OOCC=O  10
CC[C@@]1(C)OC=COO[C@H]1Cl  11
C/C=C(\C)C(Cl)OO/C=C/O  19

---

C=NC(C)(C#N)C(=O)O  0
CC1(O)OCN=C1C#N  6
CC1(C(=O)O)[C]NC=N1  25

---

C=C1C(C)=C(F)C1C  0
C=C=C(C)/C(F)=C/C  5
CC1=C(F)[C@@]2(C)C[C@@H]12  19
CC1=C(C)C(F)=C1C  33

---

CC1=CC(=S)CC(N)C1  0
CC(=C=C=S)CC(C)N  38
CC1=C=C(S)CC(N)C1  48
CC1=CC([NH3+])CC(S)=[C-]1  80

---

CC#C/C=C(\C)Br  0
CC#C/C(C)=C/Br  2
C=C(C#CC)CBr  3
C/C(=C\Br)C1=CC1  22